Lowest calculated barriers found (electronic energies, gas phase; relative to separate molecules; closed-shell steps only; from a machine-learned potential, ±2 kJ/mol)

NC(=O)C1CO1.NN
- NN[C@@](N)(O)[C@H]1CO1: barrier 175 kJ/mol; reaction energy 2 kJ/mol
- NNCOCC(N)=O: barrier 268 kJ/mol; reaction energy -108 kJ/mol
N#CC1CO1.NN
- N#CC(O)CNN: barrier 177 kJ/mol; reaction energy -152 kJ/mol
- N=C(NN)C1CO1: barrier 196 kJ/mol; reaction energy -92 kJ/mol
COC1CO1.NN
- COC(CO)NN: barrier 155 kJ/mol; reaction energy -139 kJ/mol
- COC(O)CNN: barrier 169 kJ/mol; reaction energy -157 kJ/mol
N#CC1CO1.[N-]=[N+]=N
- [N-]=[N+]=NC(=N)C1CO1: barrier 94 kJ/mol; reaction energy -60 kJ/mol